Lowest calculated barriers found (gas phase, no zero-point energy; reactants and products apart)

# C=C(CCl)SCC
- C=C.CC(=S)CCl: Ea = 45.3 ± 0.5 kcal/mol, ΔE = 22.0 ± 0.5 kcal/mol  (loss of ethylene)
- CCSC1(Cl)CC1: Ea = 66.4 ± 2.1 kcal/mol, ΔE = 7.6 ± 0.5 kcal/mol
- CCCC(=S)CCl: Ea = 71.5 ± 2.1 kcal/mol, ΔE = -3.9 ± 0.5 kcal/mol  ([1,3] shift of a group)
- C=CCCl.CC=S: Ea = 76.2 ± 2.1 kcal/mol, ΔE = 23.0 ± 0.5 kcal/mol
- C[CH-]/[S+]=C(\C)CCl: Ea = 76.4 ± 2.1 kcal/mol, ΔE = 29.5 ± 0.5 kcal/mol  ([1,4] hydrogen shift)
- C#CCCl.CCS: Ea = 80.3 ± 0.5 kcal/mol, ΔE = 39.2 ± 0.5 kcal/mol
- C=C([CH-]Cl)[SH+]CC: Ea = 80.4 ± 0.5 kcal/mol, ΔE = 70.8 ± 0.5 kcal/mol  ([1,3] hydrogen shift)
# CC(=O)/C=N\N.O=C1N/C1=C\O
- C[C@](O)(/C=N\N)[C@H](O)C1=NC1=O: Ea = 18.9 ± 0.9 kcal/mol, ΔE = -15.7 ± 0.9 kcal/mol  (addition)
- CC(=O)CN(N)C1(C=O)NC1=O: Ea = 27.8 ± 0.8 kcal/mol, ΔE = -23.7 ± 0.8 kcal/mol  (addition)
- CC(=O)/C=N\NC(O)C1=C(O)N1: Ea = 49.9 ± 0.8 kcal/mol, ΔE = 15.6 ± 0.8 kcal/mol  (addition)
# CC[Si@H](N[C@@](C)(N)O)OC
- CC[SiH](NC(C)=O)OC.N: Ea = 39.9 ± 0.7 kcal/mol, ΔE = -4.5 ± 0.7 kcal/mol  (loss of ammonia)
- CC[SiH](NC(C)=N)OC.O: Ea = 43.8 ± 0.7 kcal/mol, ΔE = 6.1 ± 0.7 kcal/mol  (loss of water)
- CC(N)=O.CC[SiH](N)OC: Ea = 46.3 ± 0.7 kcal/mol, ΔE = -2.0 ± 0.7 kcal/mol
- C=O.CC[SiH2]NC(C)(N)O: Ea = 74.4 ± 0.7 kcal/mol, ΔE = 55.3 ± 0.7 kcal/mol  (loss of formaldehyde)
- C=C(O)N[SiH](CC)OC.N: Ea = 75.0 ± 0.7 kcal/mol, ΔE = 18.9 ± 0.7 kcal/mol  (loss of ammonia)
- CC.CO/[SiH]=N\C(C)(N)O: Ea = 80.9 ± 0.7 kcal/mol, ΔE = 47.5 ± 0.7 kcal/mol  (loss of ethane)
- C.CC[SiH](NC(=N)O)OC: Ea = 83.6 ± 0.7 kcal/mol, ΔE = 5.5 ± 0.7 kcal/mol  (loss of methane)
- C.CC[SiH](/N=C(/N)O)OC: Ea = 89.6 ± 0.7 kcal/mol, ΔE = 0.0 ± 0.7 kcal/mol  (loss of methane)